Isomers, calculated energies in kcal/mol (gas phase, electronic energies; best shapes found; from a machine-learned potential, ±0.6 kcal/mol)

C=C1C=NCC1  0.0
C=CC(=C)C=N  13.8
N=CC1=CCC1  21.8
C=CC1=CNC1  31.4

C=N/C=C/C#CC(C)=N  0.0
CC(=N)C#C[C@@H]1[C@H]2CN12  30.1
CC(N)=C=C=C1C2CN12  49.7
CC(=N)C#CC1[C-]2C[NH+]21  73.2

F/C=C1\C\C1=N/S  0.0
C=C1[C]N(S)C1F  18.5
FC1C2=C(C2)N1S  57.1

C=CC1=NC(C)C(CC)=N1  0.0
C=CC1=N/C(=C\C)C(C)N1  4.7
C=C/C(N=C=CC)=N/CC  38.6
C=CC(=N)/N=C1/[C@@H](C)[C@H]1C  44.6

C=C1C(Cl)C(=O)OC1(C)C  0.0
C=C1[C@@H](Cl)C(=O)C[C@@]1(C)O  11.2
C=C1C(Cl)=C(O)CC1(C)O  12.0
C=C1C(Cl)=C(O)OC1(C)C  13.1
CC1(C)C/C1=C(\Cl)C(=O)O  21.8
CC(C)(O)C1=C(Cl)C(=O)C1  26.1
C=C(C(Cl)=C=O)C(C)(C)O  32.0

COC=C=NC(=O)CN  0.0
COC#C/N=C(\O)CN  12.2
COC#CNC1(O)CN1  40.5